Lowest calculated barriers found (gas phase, electronic energies; products apart; closed-shell steps only)

product, barrier, reaction energy (kcal/mol)

CP(C)C(=S)Cc1ccc(Cl)cc1
CP1CC2C=C(CC=C2Cl)CC1=S	89.6 ± 0.9	+35.1 ± 0.9
N#Cc1ccc(C(=S)CCO)cc1
C=O.CC(=S)c1ccc(C#N)cc1	89.3 ± 0.9	+17.0 ± 0.9
N#CC1=CCC2=CC1OCCC2=S	91.8 ± 0.9	+58.4 ± 0.9
NCCC(=S)Cl
Cl.S=C1CCN1	27.8 ± 0.4	+7.9 ± 0.4
C=C(S)Cl.C=N	36.7 ± 0.4	+29.6 ± 0.4
Cl.NCC=C=S	44.9 ± 0.5	+21.9 ± 0.4
C=C(Cl)SCN	45.1 ± 0.4	+4.2 ± 0.4
NC/C=C(/S)Cl	60.5 ± 0.4	+6.8 ± 0.4
N[C@H]1C[C@@]1(S)Cl	62.1 ± 2.0	+12.5 ± 0.4
NCC=S
N=CCS	28.9 ± 0.3	-5.2 ± 0.3
NC1CS1	39.5 ± 0.3	-5.0 ± 0.3
SC1CN1	44.5 ± 0.3	+13.0 ± 0.3
N/C=C/S	55.6 ± 0.3	-4.2 ± 0.3
[NH3+]C[C-]=S	63.0 ± 0.3	+61.9 ± 0.3
S=C1CN1.[H][H]	97.6 ± 0.3	+46.4 ± 0.3